Lowest calculated barriers found (electronic energies, gas phase; reactants and products apart; closed-shell steps only; machine-learned potential)

reaction, reaction energy, barrier (kcal/mol)
C=C(N)BOC.CCB1NC1Cl -> CCB1NCC(=[NH2+])[BH-](OC)C1Cl | -44.4 ± 0.8 | 41.5 ± 2.2
C=C(N)BOC.CCB1NC1Cl -> CCB1[C@H](Cl)N1C[C@H](N)BOC | -12.0 ± 0.8 | 65.2 ± 0.9
CC1COCC1=C=O -> C=C(C=O)C(C)C=O | -7.9 ± 0.3 | 65.5 ± 0.3
CC1COCC1=C=O -> CC(=C=O)C(C)C=O | -4.9 ± 0.3 | 73.3 ± 2.0
CC1COCC1=C=O -> C=CCOCC=C=O | 17.4 ± 0.3 | 84.8 ± 0.3
CC1COCC1=C=O -> [CH]OCC(C)C#CO | 93.7 ± 0.3 | 101.4 ± 0.3
CC1COCC1=C=O -> O=C=C1CCCOC1 | -3.6 ± 0.3 | 107.9 ± 0.3
C=C(OCC)C(C)C=O -> C=C.CC(=O)C(C)C=O | 8.5 ± 0.4 | 50.2 ± 0.4
C=C(OCC)C(C)C=O -> C/C=C(\CC=O)OCC | 1.6 ± 0.4 | 56.7 ± 0.4
C=C(OCC)C(C)C=O -> C=C(OCC)/C(C)=C/O | 4.7 ± 0.4 | 69.5 ± 0.4
C=C(OCC)C(C)C=O -> C=C.C=C(O)C(C)C=O | 19.4 ± 0.4 | 70.8 ± 0.4
C=C(OCC)C(C)C=O -> CCO[C@H]1C[C@]1(C)C=O | 8.8 ± 0.4 | 71.2 ± 0.4
C=C(OCC)C(C)C=O -> CCO/C(C)=C(\C)C=O | -2.9 ± 0.4 | 71.5 ± 0.4
C=C(CN)C(=N)O -> C=C(CN)C(N)=O | -13.1 ± 0.5 | 33.7 ± 0.5
C=C(CN)C(=N)O -> C=C(C#N)CN.O | 9.8 ± 0.5 | 67.2 ± 0.5
C=C(CN)C(=N)O -> C=CCN.N=C=O | 8.3 ± 0.5 | 82.0 ± 0.5
C=C(CN)C(=N)O -> C=CC(=N)O.C=N | 23.9 ± 0.5 | 107.3 ± 0.5
C=C(S)[SiH2]C -> C=CS[SiH2]C | -12.6 ± 0.3 | 53.2 ± 2.0
C=C(S)[SiH2]C -> C[SiH2]C(C)=S | -1.1 ± 0.4 | 57.6 ± 0.3
C=C(S)[SiH2]C -> C.C=C1[SiH2]S1 | 16.7 ± 0.3 | 60.0 ± 0.3
C=C(S)[SiH2]C -> C=C[SiH](C)S | -23.9 ± 0.3 | 70.0 ± 0.4
C=C(S)[SiH2]C -> C#C[SiH2]C.S | 27.7 ± 0.4 | 76.0 ± 0.4
C=C(S)[SiH2]C -> C=[SiH]C(=C)S.[H][H] | 56.2 ± 0.4 | 93.0 ± 0.4
C/C=C/C/C(=C\C)CO -> C=C[C@]1(CO)C[C@@H]1CC | 6.8 ± 0.4 | 44.9 ± 0.4
C/C=C/C/C(=C\C)CO -> C/C=C1/COC(CC)C1 | -11.3 ± 0.4 | 57.6 ± 0.4
C/C=C/C/C(=C\C)CO -> C/C=C1\C[C@H](CC)[C@H]1O | 0.6 ± 0.4 | 60.4 ± 2.0
C/C=C/C/C(=C\C)CO -> C/C=C/CC(C=O)CC | -10.6 ± 0.4 | 67.5 ± 0.4
C/C=C/C/C(=C\C)CO -> C#CC.C=C(CC)CO | 35.7 ± 0.4 | 71.5 ± 0.4
C/C=C/C/C(=C\C)CO -> C/C=C\C/C=C/C.C=O | 20.8 ± 0.4 | 87.4 ± 0.4
C/N=C1/NCCOC1O -> CNC1=NCCOC1O | -6.1 ± 0.6 | 44.1 ± 0.6
C=CCB1SC(F)=CC1C -> C=CC[BH-]1[S+]=C(F)C=C1C | 15.0 ± 0.7 | 22.9 ± 0.7
C=CCB1SC(F)=CC1C -> C[C@]12B3CCC[C@H]1[C@@]2(F)S3 | 20.1 ± 0.7 | 90.9 ± 2.1
C=CCB1SC(F)=CC1C -> C[C@H]1CB2SC(F)=C[C@H]2C1 | -11.2 ± 0.7 | 95.7 ± 0.7
CP1CC[SiH](CBr)C1 -> CP1CCC[SiH](Br)C1 | -31.5 ± 0.6 | 55.7 ± 0.6
CP1CC[SiH](CBr)C1 -> Br.C=[Si]1CCP(C)C1 | 38.6 ± 0.6 | 68.9 ± 2.7
CP1CC[SiH](CBr)C1 -> C[SiH]1CCP(CBr)C1 | -1.3 ± 0.6 | 73.2 ± 2.1
CP1CC[SiH](CBr)C1 -> CP1CC[SiH](Br)CC1 | -29.2 ± 0.6 | 77.7 ± 0.6
CP1CC[SiH](CBr)C1 -> C=PCC[SiH](C)CBr | 24.0 ± 0.6 | 92.2 ± 0.6
C#C[C@H]1/C(=C\C(C)=O)C[C@H]1C -> C#C[C@@]12[C@H](C)C[C@@H]1[C@H]2C(C)=O | 6.2 ± 0.4 | 61.9 ± 0.5
S=C=C1CNC12CO2 -> S=C1OCC2=C1CN2 | -19.2 ± 0.6 | 27.4 ± 0.6
S=C=C1CNC12CO2 -> OCC1=NCC1=C=S | -17.5 ± 0.6 | 28.8 ± 0.6
S=C=C1CNC12CO2 -> O=C1CSC#CCN1 | -24.0 ± 0.6 | 39.8 ± 0.6
S=C=C1CNC12CO2 -> O=C1CNCC1=C=S | -49.1 ± 0.6 | 55.0 ± 0.6
CC#C/C(F)=N\CC -> C=NC(F)=C=C(C)C | 8.5 ± 0.6 | 75.7 ± 0.6